Computed activation energies (electronic energies, gas phase; closed-shell steps only; ±3 kJ/mol)

**O=C1C=C(Cl)SC1**
- S=C(Cl)/C=C1\CO1: barrier 234 kJ/mol  ([1,5] shift of a group)
- [O-]C1=C[S+]=C(Cl)C1: barrier 273 kJ/mol  (hydrogen shift)
- Oc1csc(Cl)c1: barrier 276 kJ/mol  ([1,3] hydrogen shift)
- OC1=C=C(Cl)SC1: barrier 310 kJ/mol  ([1,3] hydrogen shift)
- O=C=CC1(Cl)CS1: barrier 324 kJ/mol  ([1,3] shift of a group)

* * *

**C/C=C(\O)C(C)(S)C(N)=O**
- C/C=C1\O[C@@](N)(O)[C@]1(C)S: barrier 163 kJ/mol
- CC[C@@]1(O)S[C@]1(C)C(N)=O: barrier 183 kJ/mol
- C/C=C(\O)C(C)(S)C(=N)O: barrier 199 kJ/mol  ([1,3] hydrogen shift)
- CCC(=O)C(C)(S)C(N)=O: barrier 271 kJ/mol  ([1,3] hydrogen shift)
- C[C@@H]1NC(=O)[C@](C)(S)[C@H]1O: barrier 343 kJ/mol